Calculated relative energies of isomers, kJ/mol (electronic energies, gas phase; best shapes found; from a machine-learned potential, ±3 kJ/mol)

isomer,energy
N=C1CC2=C1C(F)=C([SiH3])C=C2,0
N=C1[C@H]2[C@@H]3C=C([SiH3])C(F)=C[C@@]132,196
N#CCC1C=C=C(F)C([SiH3])=C1,211
N#CC[C@H]1C#C[C@H](F)C([SiH3])=C1,250
N=C1CC2C=C([SiH3])C(F)=C=C12,277

---

isomer,energy
C=C1CC2CCP1C2=C,0
C=CP1C(=C)CC=C1C,50
C=CP1C(=C)[C@H]2C[C@]21C,154
C=C1C=CC(C)=P1=CC,186

---

isomer,energy
N/C=C1\C=CCN\C1=C/Br,0
N[C@H]1C2=C(NCC=C2)[C@@H]1Br,57
N[C@H]1C2=CCCN=C2[C@@H]1Br,62
NC1C2=CCCNC2=C1Br,63
C=C/C=C1\C(=N)[C@H](Br)[C@H]1N,79
N=CC(Br)C1=C=CCCN1,168

---

isomer,energy
NC#CC(N)C=O,0
NC1=C=CC(N)O1,9
N=CC(O)C#CN,16
N=C=C=CC(N)O,19
NC#C[C@H]1O[C@@H]1N,63